Calculated reactions (electronic energies, gas phase; ±0.6 kcal/mol)

reactant: NCC(=[O:1])[CH2:2][C:3](=O)[OH:4]
product: NCC([OH:1])=[CH2:2].O=[C:3]=[O:4]
bonds: broken C2–C3, O4–H5; formed O1–H5
barrier: 28.0 kcal/mol

reactant: O=C(C[C:1](O)=[O:2])C[NH2:3]
product: O=C1C[C:1](O)([OH:2])[NH:3]C1
bonds: broken N3–H4; formed C1–N3, O2–H4
barrier: 41.3 kcal/mol

reactant: O=C(C[C:1](=O)[OH:2])C[NH2:3]
product: O=C1C[C:1](=O)[NH:3]C1.[OH2:2]
bonds: broken C1–O2, N3–H4; formed C1–N3, O2–H4
barrier: 45.5 kcal/mol

reactant: NCC(=[O:1])[CH2:2]C(=O)O
product: NC/C([OH:1])=[CH:2]/C(=O)O
bonds: broken C2–H3; formed O1–H3
barrier: 61.3 kcal/mol

reactant: N[CH2:4]C(C[C:2](O)=[O:3])=[O:1]
product: N/[CH:4]=C1/C[C:2](O)([OH:3])[O:1]1
bonds: broken C4–H5; formed O1–C2, O3–H5
barrier: 62.3 kcal/mol

reactant: N[CH2:2]C(CC(=O)O)=[O:1]
product: N/[CH:2]=C(\CC(=O)O)[OH:1]
bonds: broken C2–H3; formed O1–H3
barrier: 71.3 kcal/mol

* * *

reactant: CC(C)(C)C(=[O:1])[CH2:2][C:3](=O)[OH:4]
product: CC(C)(C)C([OH:1])=[CH2:2].O=[C:3]=[O:4]
bonds: broken C2–C3, O4–H5; formed O1–H5
barrier: 26.9 kcal/mol

reactant: CC(C)(C)C(=[O:1])[CH2:2]C(=O)O
product: CC(C)(C)/C([OH:1])=[CH:2]/C(=O)O
bonds: broken C2–H3; formed O1–H3
barrier: 59.7 kcal/mol

reactant: CC(C)(C)C(=O)[CH2:1]C(O)=[O:2]
product: CC(C)(C)C(=O)[CH:1]=C(O)[OH:2]
bonds: broken C1–H3; formed O2–H3
barrier: 66.3 kcal/mol

reactant: CC(C)(C)C(=O)[CH2:1][C:2](=O)[OH:3]
product: CC(C)(C)C(=O)[CH2:1][OH:3].[O+]#[C-:2]
bonds: broken C1–C2, C2–O3; formed C1–O3
barrier: 109.6 kcal/mol